Calculated reactions, lowest barriers found (electronic energies, gas phase; relative to separate molecules; products apart, ions in contact; closed-shell steps only)

**C=NOC(=O)COC(F)(F)F**

| product | barrier (kcal/mol) | reaction energy (kcal/mol) | kind |
|---|---|---|---|
| C#N.O=C(O)COC(F)(F)F | 34.4 ± 0.8 | -33.1 ± 0.8 | loss of hydrogen cyanide |
| C=NO/C(O)=C\OC(F)(F)F | 69.9 ± 0.8 | 21.0 ± 0.8 | [1,3] hydrogen shift |
| N=COC(=O)COC(F)(F)F | 73.8 ± 0.8 | -36.0 ± 0.8 |  |


**CC(F)CF**

| product | barrier (kcal/mol) | reaction energy (kcal/mol) | kind |
|---|---|---|---|
| C=CCF.F | 62.9 ± 0.3 | 16.5 ± 0.4 | loss of hydrogen fluoride |
| C/C=C\F.F | 65.2 ± 0.3 | 13.4 ± 0.4 | loss of hydrogen fluoride |
| C=C(C)F.F | 68.7 ± 0.4 | 9.8 ± 0.3 | loss of hydrogen fluoride |
| F.FC1CC1 | 90.0 ± 0.3 | 23.6 ± 0.4 | loss of hydrogen fluoride |
| CCC(F)F | 90.3 ± 0.4 | -8.3 ± 0.3 |  |
| C/C(F)=C/F.[H][H] | 108.7 ± 0.4 | 38.7 ± 0.3 | loss of hydrogen |
| C=CF.CF | 110.9 ± 0.4 | 29.1 ± 0.3 | loss of fluoromethane |


**COC(=O)CC(F)C1CC1**

| product | barrier (kcal/mol) | reaction energy (kcal/mol) | kind |
|---|---|---|---|
| COC(=O)/C=C/C1CC1.F | 56.2 ± 0.7 | 13.0 ± 0.7 | loss of hydrogen fluoride |
| C=CCC(F)CC(=O)OC | 69.7 ± 0.7 | -4.9 ± 0.7 |  |
| C=C(C)C(F)CC(=O)OC | 74.1 ± 2.1 | -6.9 ± 0.7 |  |
| CO.O=C=CC(F)C1CC1 | 77.7 ± 0.7 | 42.1 ± 0.7 | loss of methanol |
| COCC(F)C1CC1.[C-]#[O+] | 109.9 ± 0.7 | 28.0 ± 0.7 | loss of carbon monoxide |


**NCOCCS.O/N=C(\Cl)N=S**

| product | barrier (kcal/mol) | reaction energy (kcal/mol) | kind |
|---|---|---|---|
| O/N=C(/N=S)[NH2+]COCCS.[Cl-] | 22.7 ± 2.2 | -8.9 ± 2.2 | substitution at carbon |


**C=CCC(F)Cc1ccncc1**

| product | barrier (kcal/mol) | reaction energy (kcal/mol) | kind |
|---|---|---|---|
| F[C@@H]1CC2=C[C@H]3N=C[C@@H]2C[C@H]3C1 | 54.9 ± 0.9 | 30.8 ± 0.9 |  |
| C=CC/C=C/c1ccncc1.F | 58.8 ± 0.8 | 12.8 ± 0.8 | loss of hydrogen fluoride |


**C=C1CC1(C)[SiH2]Cl**

| product | barrier (kcal/mol) | reaction energy (kcal/mol) | kind |
|---|---|---|---|
| CC1=C(C[SiH2]Cl)C1 | 48.1 ± 0.5 | 10.9 ± 0.5 | [1,3] shift of a group |
| C=CCC(=C)[SiH2]Cl | 65.4 ± 0.5 | -12.6 ± 0.5 |  |
| C=C=CC(C)[SiH2]Cl | 68.9 ± 0.5 | -2.2 ± 0.5 |  |
| C=C(C)C(=C)[SiH2]Cl | 69.0 ± 0.5 | -18.0 ± 0.5 |  |


**C[C@@]1(Cl)COC[C@H]1N**

| product | barrier (kcal/mol) | reaction energy (kcal/mol) | kind |
|---|---|---|---|
| C=C1COCC1N.Cl | 50.7 ± 0.6 | 21.4 ± 0.6 | loss of hydrogen chloride |
| CC1=C(N)COC1.Cl | 52.2 ± 0.6 | 13.9 ± 0.6 | loss of hydrogen chloride |
| CC1=COCC1N.Cl | 53.4 ± 0.6 | 14.8 ± 0.6 | loss of hydrogen chloride |
| CC1(Cl)C=COC1.N | 75.7 ± 0.6 | 11.0 ± 0.6 | loss of ammonia |
| C=C(N)C(C)(Cl)CO | 86.2 ± 0.6 | 1.1 ± 0.6 |  |
| CC(Cl)COCC=N | 97.2 ± 0.6 | 15.6 ± 0.6 |  |
| COCC(C)(Cl)C=N | 102.5 ± 0.6 | 14.3 ± 0.6 |  |


**CP(C)CCF**

| product | barrier (kcal/mol) | reaction energy (kcal/mol) | kind |
|---|---|---|---|
| C=CP(C)C.F | 60.4 ± 0.5 | 13.0 ± 0.4 | loss of hydrogen fluoride |
| C=C.CP(C)F | 65.8 ± 0.4 | 1.2 ± 0.4 | loss of ethylene |
| CC(F)P(C)C | 87.2 ± 0.4 | -1.0 ± 0.4 |  |
| CP1CCC1.F | 95.4 ± 0.4 | 12.9 ± 0.4 | loss of hydrogen fluoride |